Computed reactions and their energies (gas phase, electronic energies; reactants and products apart; closed-shell steps only; ±0.5 kcal/mol)

reaction, reaction energy (kcal/mol)
OC/C=C1/CC1Cl >> Cl.OCC=C1C=C1  34
OC/C=C1/CC1Cl >> C=CC1=C(Cl)C1.O  21
OC/C=C1/CC1Cl >> C=C=C1CC1Cl.O  22
OC/C=C1/CC1Cl >> C=CC1=CC1Cl.O  16
OC/C=C1/CC1Cl >> C=C1CC1Cl.C=O  21
CC(C)(Br)CBr.O=CC=C1CC1 >> CC(C)(Br)C(Br)C1(/C=C\O)CC1  -25
CC(C)(Br)CBr.O=CC=C1CC1 >> CC(Br)(CBr)CC1(/C=C\O)CC1  -24
CC1CNCS1 >> C=NCC(C)S  14
CC1CNCS1 >> C=CCNCS  20
CC1CNCS1 >> C[C-]1C[NH2+]CS1  70
CC1CNCS1 >> C=NCSCC  18
CC1CNCS1 >> C1CNCSC1  0